Loss of acetone: 10 computed examples (gas phase, no zero-point energy; products apart; closed-shell steps only; machine-learned potential, ±0.6 kcal/mol)

barrier, reaction energy in kcal/mol
- C=C(C)OC(C)(N)S → CC(C)=O.CC(N)=S: 24.0, -13.9
- C=C(C)OC(C)(N)S → CC(=N)S.CC(C)=O: 29.2, -3.8
- C=C(C)OC(C)(N)S → C=C(N)S.CC(C)=O: 38.2, 2.9
- CC(C)(O)OC(C)(F)C#N → CC(C)=O.CC(O)(F)C#N: 40.6, 8.1
- C=C(C)OC1CN1 → C1=NC1.CC(C)=O: 43.3, 14.1
- C=C(C)C(N)OC(C)C → CC(C)=CN.CC(C)=O: 46.8, 1.5
- C=C(O)C(C)(Br)C(C)(C)O → C/C(O)=C(/C)Br.CC(C)=O: 47.2, 14.0
- C=C(C)OC1CN1 → C1=CN1.CC(C)=O: 71.0, 47.5
- C[B-]1(C(C)(C)O)C[SH+]1 → CC(C)=O.C[BH-]1C[SH+]1: 86.8, 16.9
- C=C(O)C(C)(Br)C(C)(C)O → C=C(O)C(C)Br.CC(C)=O: 88.0, 13.1